Loss of chloromethane, calculated (gas phase, no zero-point energy; products apart; closed-shell steps only; ±0.02 eV)

barrier, reaction energy in eV
C[C@@](N)(CCl)[C@H](O)CO>>CC(=N)C(O)CO.CCl  4.45  0.82
CCCC(O)CCl>>CCCC=O.CCl  4.08  0.71
NC(CCl)CC#CCl>>CCl.N=CCC#CCl  4.68  0.95
C=CC(N)(CF)CCl>>C=CC(=N)CF.CCl  4.48  0.76